Computed activation energies (electronic energies, gas phase; relative to separate molecules; from a machine-learned potential, ±2 kJ/mol)

Start: NNC1(S)OCC1=O
- NNC(=S)C(=O)CO: barrier 100 kJ/mol
- N/N=C(\S)C(=O)CO: barrier 126 kJ/mol
- N/N=C1\OCC1=O.S: barrier 175 kJ/mol
- N/[NH+]=C1\OCC1(O)[S-]: barrier 208 kJ/mol
- N/N=C(/S)C(=O)CO: barrier 224 kJ/mol
- NNC(=S)OCC=O: barrier 242 kJ/mol
Start: C/C(C#N)=C\S.C/C=C(\C)C=O
- CC1=C=N[C@H](C)[C@@](C)(C=O)[C@H]1S: barrier 179 kJ/mol